Calculated reactions, lowest barriers found (electronic energies, gas phase; products apart; closed-shell steps only)

C/C=C1\SCN1C

| product | barrier (kcal/mol) | reaction energy (kcal/mol) | kind |
|---|---|---|---|
| C=[N+](C)/C([S-])=C/C | 27 ± 1 | 14 ± 1 | ring opening |
| C=[S+]/C(=C\C)[N-]C | 55 ± 2 | 48 ± 2 | ring opening |

CCC(C)C(=O)CS

| product | barrier (kcal/mol) | reaction energy (kcal/mol) | kind |
|---|---|---|---|
| CC[C@@H](C)[C@@]1(O)CS1 | 36 ± 1 | 9 ± 1 |  |
| CCC(C)/C(O)=C\S | 64 ± 1 | 10 ± 1 | [1,3] hydrogen shift |
| CCCC.O=C1CS1 | 70 ± 1 | 28 ± 1 |  |
| C=S.CCC(C)C=O | 76 ± 2 | 33 ± 1 |  |
| CCC(C)CC(=O)S | 89 ± 1 | -6 ± 1 |  |
| CCC(C)=C=O.CS | 89 ± 1 | 29 ± 1 | loss of methanethiol |

C=N/C(=C\C)C(=C)NS

| product | barrier (kcal/mol) | reaction energy (kcal/mol) | kind |
|---|---|---|---|
| C=C/C(=N\C)C(=C)NS | 33 ± 1 | -2 ± 1 | [1,5] hydrogen shift |
| C=C1NSCN/C1=C\C | 37 ± 2 | -14 ± 1 |  |
| C=NC1=C(NS)CC1C | 41 ± 1 | 6 ± 1 | ring closure (ring of 4) |
| C=C(NS)C1=NCCC1 | 68 ± 1 | -26 ± 1 |  |

BCN(C)CCC

| product | barrier (kcal/mol) | reaction energy (kcal/mol) | kind |
|---|---|---|---|
| BC[NH+]([CH2-])C.C=C | 81 ± 1 | 86 ± 1 | loss of ethylene |